[4+2] cycloaddition, calculated (gas phase, electronic energies; relative to separate molecules)

(reaction energy; kcal/mol)
C#N.NCc1ccc(F)cc1>>NCC1=C[C@H]2N=C[C@@H]1C=C2F  +24.1 ± 0.8
C=COC.CS/C=C\C=O>>CO[C@H]1COC=C[C@H]1SC  -20.9 ± 0.7
C=CC=C.CC(C)(C)/C=C/C=O>>C=C[C@H]1COC=C[C@@H]1C(C)(C)C  -18.9 ± 0.5
CC(=O)C/C=C/C=O.c1ccncc1>>CC(=O)C[C@H]1[C@H]2C=C[C@H](N=C2)[C@@H]1C=O  -3.5 ± 1.0
C=C=C=C(N)N.C=CC(Br)C#N>>C=CC(Br)C1=NC(N)(N)C#CC1  +6.0 ± 0.9
C#CCN.Nc1ccccc1>>NCC1=C[C@@]2(N)C=C[C@@H]1C=C2  -1.9 ± 0.8
Nc1ccccc1.O=C/C=C\c1cccs1>>NC1=C[C@H]2C=C[C@@H]1[C@]1(/C=C\C=O)SC=C[C@H]21  +24.4 ± 1.1
C=CC=C.O=C/C=C/c1ccco1>>C=C[C@H]1C[C@@H](C=O)C=C2OC=C[C@H]21  -14.5 ± 0.5
O=C/C=C\F.c1cc[nH]c1>>F/C=C\[C@H]1O[C@H]2C=C[C@@H]1N2  +13.7 ± 0.7
C=CO.O=C/C=C\[SiH3]>>O[C@H]1C[C@@H]([SiH3])C=CO1  -32.1 ± 0.6
C1=CCC=C1.C=CC=O>>C1=CO[C@H]2C=CC[C@H]2C1  -22.5 ± 0.4
O=C/C=C/C(F)(F)F.O=CO>>O[C@H]1OC=C[C@H](C(F)(F)F)O1  -3.8 ± 0.8
C=C/C=C\OC.O=C/C=C/Cl>>CO[C@H]1C=CCO[C@H]1/C=C/Cl  -17.3 ± 0.8
C#CCCN.Oc1ccccc1>>NCCC1=C[C@H]2C=C[C@@H]1C(O)=C2  -3.4 ± 0.8
NCc1ccc(Cl)cc1.O=CO>>NCC1=C[C@H]2C(Cl)=C[C@@H]1O[C@@H]2O  +34.4 ± 0.8